Calculated reactions (gas phase, electronic energies; machine-learned potential)

C[C@@:1]12CSCC[C@H:2]1[CH2:3]2>>C[CH:1]1CSCC[CH:2]=[CH:3]1
broken C1-C2, C3-H4; formed C1-H4
ΔE = -28 ± 1 kcal/mol, Ea = 44 ± 1 kcal/mol

C[C@@:1]12CSC[CH2:2][C@H:3]1C2>>C[CH:1]1CSC[CH:2]=[CH:3]C1
broken C1-C3, C2-H4; formed C1-H4
ΔE = -28 ± 1 kcal/mol, Ea = 50 ± 2 kcal/mol